[R]N1C=CC=CC1 (hydrogen shift): computed barriers against R (gas phase, electronic energies; closed-shell steps only; lowest routes found; machine-learned potential)

R = difluoromethyl: FC(F)N1C=CC=CC1 → FC(F)[N+]1=CCC=C[CH-]1

| R | barrier (eV) | reaction energy (eV) |
|---|---|---|
| tert-butyl | 1.97 ± 0.03 | +0.86 ± 0.03 |
| isopropyl | 1.99 ± 0.03 | +0.84 ± 0.03 |
| dimethylamino | 2.03 ± 0.03 | +0.86 ± 0.03 |
| methyl | 2.05 ± 0.02 | +0.89 ± 0.02 |
| trimethylsilyl | 2.06 ± 0.03 | +0.99 ± 0.03 |
| cyclobutyl | 2.08 ± 0.03 | +0.93 ± 0.03 |
| H | 2.10 ± 0.02 | +0.92 ± 0.02 |
| silyl | 2.11 ± 0.02 | +1.03 ± 0.02 |
| oxiranyl | 2.12 ± 0.03 | +0.98 ± 0.03 |
| cyclopropyl | 2.15 ± 0.03 | +0.96 ± 0.03 |
| carboxymethyl | 2.17 ± 0.03 | +0.97 ± 0.03 |
| methylthio | 2.18 ± 0.03 | +1.04 ± 0.02 |
| dimethylphosphino | 2.18 ± 0.03 | +1.04 ± 0.03 |
| 4-methylphenyl | 2.19 ± 0.04 | +1.06 ± 0.04 |
| methoxy | 2.23 ± 0.03 | +0.98 ± 0.02 |
| cyanomethyl | 2.23 ± 0.03 | +1.03 ± 0.03 |
| fluoromethyl | 2.26 ± 0.02 | +1.13 ± 0.03 |
| chloro | 2.27 ± 0.02 | +1.04 ± 0.02 |
| bromo | 2.28 ± 0.02 | +1.04 ± 0.02 |
| methoxymethyl | 2.28 ± 0.03 | +0.98 ± 0.03 |
| chloromethyl | 2.31 ± 0.02 | +1.16 ± 0.02 |
| ethynyl | 2.31 ± 0.02 | +1.21 ± 0.02 |
| difluoromethyl | 2.33 ± 0.03 | +1.20 ± 0.03 |
| acetoxy | 2.33 ± 0.03 | +1.06 ± 0.03 |
| dihydroxyboryl | 2.34 ± 0.03 | +1.27 ± 0.03 |
| trifluoromethyl | 2.39 ± 0.03 | +1.27 ± 0.03 |
| cyano | 2.44 ± 0.02 | +1.34 ± 0.02 |
| carbamoyl | 2.48 ± 0.03 | +1.30 ± 0.03 |
| formyl | 2.56 ± 0.02 | +1.41 ± 0.03 |